Calculated barriers (gas phase, electronic energies; relative to separate molecules; ±0.04 eV)

reactant: CSC1SN1[OH:3].SC[C:2](CCl)=[O:1]
product: CS[C@@H]1SN1[O:3][C@:2](CS)(CCl)[OH:1]
bonds: broken O3–H4; formed O1–H4, C2–O3
barrier: 1.45 eV